Calculated reactions (gas phase, electronic energies; reactants and products apart; from a machine-learned potential)

C1OC[C:1]2(S1)[CH2:2][O:3]2>>C1OC[CH:1]([CH:2]=[O:3])S1
broken C1–O3, C2–H4; formed C1–H4
ΔE -22 ± 1 kcal/mol, activation energy 44 ± 1 kcal/mol

C1OC[S:4][C:1]12[CH2:2][O:3]2>>C1OC[S:4][CH2:2][C:1]1=[O:3]
broken C1–S4, C2–O3; formed C2–S4
ΔE -24 ± 1 kcal/mol, activation energy 48 ± 1 kcal/mol

C1O[CH2:1][C:2]2(C[O:3]2)S1>>C1O[CH:1]=[C:2](C[OH:3])S1
broken C1–H4, C2–O3; formed O3–H4
ΔE -14 ± 1 kcal/mol, activation energy 57 ± 1 kcal/mol

C1O[C:2]12[CH2:1]OC[S:3]2>>C1O/[C:2]1=[CH:1]\OC[SH:3]
broken C1–H4, C2–S3; formed S3–H4
ΔE 26 ± 1 kcal/mol, activation energy 79 ± 1 kcal/mol


CNC(C)(C[SH:3])[N:2]=[CH2:1]>>CNC1(C)C[S:3][CH2:1][NH:2]1
broken S3–H4; formed C1–S3, N2–H4
ΔE -15 ± 1 kcal/mol, activation energy 35 ± 1 kcal/mol

C[C:2](CS)(N=[CH2:1])[NH:3][CH3:4]>>C/[C:2](CS)=N\[CH3:1].[NH:3]=[CH2:4]
broken C2–N3, C4–H5; formed C1–H5
ΔE 16 ± 1 kcal/mol, activation energy 38 ± 1 kcal/mol

CN[C:2](C)(N=[CH2:1])[CH2:3][SH:4]>>CN/[C:2](C)=N/[CH3:1].[CH2:3]=[S:4]
broken C2–C3, S4–H5; formed C1–H5
ΔE 16 ± 1 kcal/mol, activation energy 41 ± 1 kcal/mol

C=[N:1][C:2](C)(CS)[NH:3]C>>C/[C:2](CS)=[N:3]/C.C=[NH:1]
broken N1–C2, N3–H4; formed N1–H4
ΔE 17 ± 1 kcal/mol, activation energy 54 ± 1 kcal/mol

C=N[C:1](C)([CH2:2][SH:3])[NH:4]C>>C=N/[C:1](C)=[N:4]\C.[CH3:2][SH:3]
broken C1–C2, S3–H5, N4–H6; formed C2–H5, S3–H6
ΔE 15 ± 1 kcal/mol, activation energy 74 ± 1 kcal/mol


COc1ccc(/C=C/[CH2:1][Br:2])[cH:3]c1>>COC1=C[CH:3]([Br:2])/C(=C\C=[CH2:1])C=C1
broken C1–Br2; formed Br2–C3
ΔE 24 ± 1 kcal/mol, activation energy 44 ± 2 kcal/mol

BrC/C=C/c1cc[c:1]([O:2][CH3:3])cc1>>BrC/C=C/c1cc[cH:1]cc1.[O:2]=[CH2:3]
broken C1–O2, C3–H4; formed C1–H4
ΔE 13 ± 1 kcal/mol, activation energy 108 ± 1 kcal/mol


CC(C)=C[N:1]([CH3:2])[S:3]C#[C:4]F>>CC(C)=C[N:1]=[CH2:2].F[CH:4]=C=[S:3]
broken N1–S3, C2–H5; formed C4–H5
ΔE -12 ± 1 kcal/mol, activation energy 27 ± 1 kcal/mol


CC1=N[CH:1]([F:2])[P:3]([CH3:4])N1C>>CC1=N[CH:1]([CH3:4])[P:3]([F:2])N1C
broken C1–F2, P3–C4; formed C1–C4, F2–P3
ΔE -30 ± 1 kcal/mol, activation energy 33 ± 1 kcal/mol

CC1=[N:1]C(F)[P:2]([CH3:3])[N:4]1C>>C/C([NH:1]C(F)[P:2]=[CH2:3])=[N:4]\C
broken P2–N4, C3–H5; formed N1–H5
ΔE 32 ± 1 kcal/mol, activation energy 66 ± 1 kcal/mol

CN1C([CH3:1])=[N:2]C(F)P1C>>CN1C(=[CH2:1])[NH:2]C(F)P1C
broken C1–H3; formed N2–H3
ΔE 8 ± 1 kcal/mol, activation energy 69 ± 1 kcal/mol


CC1/C(=[CH:3]/O)[S:2][CH2:1]1>>C[C@H]1C(=[S:2])[C@@H:3](O)[CH2:1]1
broken C1–S2; formed C1–C3
ΔE 1 ± 1 kcal/mol, activation energy 43 ± 2 kcal/mol

CC1C[S:1]/C1=C\[OH:2]>>CC1C[SH+:1]/C1=C\[O-:2]
broken O2–H3; formed S1–H3
ΔE 40 ± 1 kcal/mol, activation energy 44 ± 1 kcal/mol

CC1[CH2:1][S:2]/[C:3]1=C\O>>C[C@@H]1[CH2:1][C@@:3]1(C=[OH+])[S-:2]
broken C1–S2; formed C1–C3
ΔE 44 ± 1 kcal/mol, activation energy 57 ± 2 kcal/mol


C(/c1ccncc1)=[CH:1]/[CH2:2][Br:3]>>C(c1ccncc1)=[C:1]=[CH2:2].[BrH:3]
broken C1–H4, C2–Br3; formed Br3–H4
ΔE 30 ± 1 kcal/mol, activation energy 54 ± 2 kcal/mol

Br[CH2:1]/C=C\c1ccnc[cH:2]1>>Br/[CH:1]=C\C=C1\C=CN=C[CH2:2]1
broken C1–H3; formed C2–H3
ΔE 26 ± 1 kcal/mol, activation energy 55 ± 1 kcal/mol

Br[CH2:2]/C=[CH:1]\c1ccn[cH:3][cH:4]1>>Br/[CH:2]=C\[C@H:1]1C2=CC=N[CH2:3][C@H:4]21
broken C2–H5; formed C1–C4, C3–H5
ΔE 66 ± 1 kcal/mol, activation energy 98 ± 1 kcal/mol

Br[CH2:1]/C=C\c1c[cH:3]nc[cH:2]1>>Br[C@H:1]1C=CC2=C[CH2:3]N=C[C@@H:2]21
broken C1–H4; formed C1–C2, C3–H4
ΔE 15 ± 1 kcal/mol, activation energy 102 ± 1 kcal/mol

BrC/C=C\c1[cH:1]cnc[cH:2]1>>BrC/C=C\C1=[C:1]=CN=C[CH2:2]1
broken C1–H3; formed C2–H3
ΔE 72 ± 1 kcal/mol, activation energy 113 ± 1 kcal/mol


CC[Si@@H](NC)[C@H:1](C)N[SH:2]>>CC[SiH](NC)/[C:1](C)=[NH+]/[S-:2].[H:3][H:4]
broken C1–H3, S2–H4; formed H3–H4
ΔE 22 ± 1 kcal/mol, activation energy 48 ± 1 kcal/mol


ClC1[CH:2]2[BH2-][S+:3]12.OC1N[NH:1]1>>OC1N[NH+:1]1[CH:2]1[BH2-][S:3]C1Cl
broken C2–S3; formed N1–C2
ΔE -14 ± 1 kcal/mol, activation energy 27 ± 1 kcal/mol


CC[C@@H]1CC(=[O:1])[O:2][C@@H:3]([OH:4])C1>>CCC(CC([OH:1])=[O:2])C[CH:3]=[O:4]
broken O2–C3, O4–H5; formed O1–H5
ΔE 4 ± 1 kcal/mol, activation energy 35 ± 1 kcal/mol

CC[C@@H]1CC(=O)[O:1][C@@H:2](O)[CH2:3]1>>CCC(CC(=O)[OH:1])/[CH:3]=[CH:2]\O
broken O1–C2, C3–H4; formed O1–H4
ΔE 12 ± 1 kcal/mol, activation energy 67 ± 1 kcal/mol

CC[C@H]1C[C@H](O)[O:3][C:2](=O)[CH2:1]1>>CCC(CC(O)[OH:3])[CH:1]=[C:2]=O
broken C1–H4, C2–O3; formed O3–H4
ΔE 30 ± 1 kcal/mol, activation energy 74 ± 1 kcal/mol

CC[C@@H]1CC(=O)O[C@@H:1]([OH:2])[CH2:3]1>>CCC1CC(=O)O[CH:1]=[CH:3]1.[OH2:2]
broken C1–O2, C3–H4; formed O2–H4
ΔE 18 ± 1 kcal/mol, activation energy 75 ± 1 kcal/mol

CC[C@@H:1]1[CH2:2]C(=[O:3])O[C@@H](O)[CH2:4]1>>CC/[CH:1]=[CH:4]/C(O)OC(=[CH2:2])[OH:3]
broken C1–C2, C4–H5; formed O3–H5
ΔE 42 ± 1 kcal/mol, activation energy 88 ± 1 kcal/mol


CO[C:1]1=C([NH2:2])OO1.[SiH3]C/[N:3]=[CH:4]/Br>>CO[C@@:1]1([C@H:4](Br)[NH:3]C[SiH3])OOC1=[NH:2]
broken N2–H5; formed C1–C4, H5–N3
ΔE -46 ± 1 kcal/mol, activation energy 21 ± 1 kcal/mol


N[C@@H]1O[C@]1(S)[NH2:3].O[C:1]1=[N:2]C1>>N[C@@H]1O[C@]1(S)[NH:3][C@@:1]1(O)C[NH:2]1
broken N3–H4; formed C1–N3, N2–H4
ΔE -25 ± 1 kcal/mol, activation energy 38 ± 1 kcal/mol